Isomers, calculated energies in kcal/mol (gas phase, electronic energies; best shapes found; ±0.6 kcal/mol)

isomer,energy
C/C=C/C1(OC)CS1,0
CCC1=C(OC)CS1,1
CC=C=C(CS)OC,14

---

isomer,energy
C=C(CCc1ccccc1)c1ccco1,0
c1ccc(C[C@@H]2C[C@H]2c2ccco2)cc1,9
C1=C[C@H]2C(=CC1)C[C@H]1[C@H](c3ccco3)[C@H]12,25